Calculated barriers for different R in [R]C(O)(O)CBr (loss of water) (gas phase, electronic energies; products apart; lowest routes found; ±2 kJ/mol)

R = dimethylamino: CN(C)C(O)(O)CBr → CN(C)C(=O)CBr.O

| R | barrier (kJ/mol) | reaction energy (kJ/mol) |
|---|---|---|
| dimethylamino | 150 | -18 |
| 2-hydroxyethyl | 175 | +44 |
| carboxy | 185 | +52 |
| tert-butyl | 196 | +44 |
| 4-pyridyl | 198 | +43 |